Calculated relative energies of isomers, kJ/mol (electronic energies, gas phase; best shapes found; ±3 kJ/mol)

C/C(N=O)=P/N  0
NP1C/C1=N\O  34
C=C1N(O)P1N  53

---

C=C1OC(C)c2ncccc21  0
C=Cc1ncccc1C(C)=O  17
CC/C=c1/ncccc1=C=O  132
C[C@@]12CC=C3N=CC=C[C@]31O2  144

---

C[C@H]1[C@H](Br)[C@H]2CN1PC2(C)C  0
CC1(Br)C=C(C(C)(C)P)CN1  13
CC1=NC[C@@H](C(C)(C)P)[C@H]1Br  18
CC(=C/Br)/N=C\CC(C)(C)P  98
C=N/C(C)=C(/Br)CC(C)(C)P  105

---

O=NOc1ccccn1  0
O=NC1C=CC=NC1=O  68
O=NOc1ccc[c-][nH+]1  198

---

OB(O)c1ccccn1  0
OB(O)[C@@]12N=C[C@H]3[C@@H]1[C@H]32  268
OB1OC12CC=CC=N2  276
OB(O)C1=NC=C=CC1  320

---

CC(CN)C(=S)C(O)=S  0
C/C(CN)=C(\C=O)SS  20
C[C@@]1(CN)S[C@@H](O)C1=S  36
C/C(CN)=C1/SSC1O  42